Ring opening, calculated (gas phase, no zero-point energy; from a machine-learned potential, ±0.7 kcal/mol)

reaction energy in kcal/mol
- CC1=NOC2NN(C1)S2 → CC1=NOC([S-])[NH+]=NC1: 6.1
- C[C@H](O)[C@]1(O)N[Si@]1(C)CO → CC(O)/C(O)=[NH+]/[Si-](C)CO: 2.8
- CCC1=C(C(Cl)=C=N)CC1 → C=C(CC)C(=C)C(Cl)=C=N: -4.6
- CN(O)C1=NCC1CNO → C=N/C(=C/CNO)N(C)O: 4.4
- O=C(Cl)c1cocn1 → C#[N+]/C(=C\[O-])C(=O)Cl: 42.5
- CCC1=CC(C)N1O → C/C=C/C(CC)=N\O: -23.3